Computed reactions and their energies (gas phase, electronic energies; reactants and products apart; closed-shell steps only; from a machine-learned potential, ±0.6 kcal/mol)

CC[C:3](=C=[CH2:4])[N:2](C#[CH:1])NC → CC[C:3]#C[CH2:4][CH:1]=C=[N:2]NC ([3,3] sigmatropic shift): broken N2–C3; formed C1–C4; energy change -22 kcal/mol

C#C[N:1](C(CC)=[C:4]=C)[NH:2][CH3:3] → C#C/[N:1]=C(\CC)[CH:4]=C.[NH:2]=[CH2:3] (fragmentation): broken N1–N2, C3–H5; formed C4–H5; energy change -25 kcal/mol


COC#[C:1]CCC[NH2:2] → CO[C][CH:1]1CCC[NH:2]1 (rearrangement): broken N2–H3; formed C1–N2, C1–H3; energy change 10 kcal/mol

COC#CC[CH2:1][CH2:2][NH2:3] → COC#CC[CH:1]=[CH2:2].[NH3:3] (loss of ammonia): broken C1–H4, C2–N3; formed N3–H4; energy change 15 kcal/mol

CO[C:1]#[C:2]C[CH2:3]CN → CO/[CH:1]=[C:2]1\C[CH:3]1CN (rearrangement): broken C3–H4; formed C1–H4, C2–C3; energy change -6 kcal/mol


CC(Br)[C:2](Cl)=[CH2:1].S=[C-:3]/N=C1\[CH:4]2O[S+:5]12 → C[C@H](Br)[C@@:2]1(Cl)[CH2:1][C@@H:4]2O[S:5]C2=N[C:3]1=S (two become one): broken C4–S5; formed C1–C4, C2–C3; energy change -28 kcal/mol


C[O:1][CH:2]1C([SiH2]N)=CN[NH:3]1 → C[OH:1].N[SiH2]c1c[nH][n:3][cH:2]1 (loss of methanol): broken O1–C2, N3–H4; formed O1–H4; energy change -17 kcal/mol

N[SiH2]C1=[CH:4]NN[CH:3]1[O:2][CH3:1] → N[SiH2]C1=[CH:3]NN[CH2:4]1.[CH2:1]=[O:2] (loss of formaldehyde): broken C1–H5, O2–C3; formed C4–H5; energy change 18 kcal/mol

CO[CH:1]1[NH:2][NH:3]C=[C:4]1[SiH2]N → CO[C:1](=[NH:2])[CH:4](C=[NH:3])[SiH2]N (rearrangement): broken C1–H5, N2–N3; formed C4–H5; energy change -25 kcal/mol

COC1C([SiH2]N)=C[NH:2][NH:1]1 → COC1C([SiH2]N)=C[N-:2][NH2+:1]1 ([1,2] hydrogen shift): broken N2–H3; formed N1–H3; energy change 22 kcal/mol